Calculated reactions, lowest barriers found (gas phase, electronic energies; products apart)

{"reactant": "NCC/N=C1/CS1", "reactions_kcal_mol": [{"product": "SCC1=NCCN1", "reaction_energy": -27, "barrier": 22, "error": 1}, {"product": "C=S.[C-]#[N+]CCN", "reaction_energy": 24, "barrier": 34, "error": 1, "type": "retro-[2+1] cycloaddition"}, {"product": "C=C(S)/N=C/CN", "reaction_energy": -4, "barrier": 47, "error": 2}, {"product": "NCCN=C=CS", "reaction_energy": 7, "barrier": 52, "error": 1}, {"product": "C=N.C=NC1CS1", "reaction_energy": 21, "barrier": 53, "error": 1}, {"product": "NCC/N=C\\C=S", "reaction_energy": 1, "barrier": 57, "error": 1}]}